Calculated reactions, lowest barriers found (gas phase, electronic energies; products apart; closed-shell steps only)

product, reaction energy, barrier (kJ/mol)

**NC(=O)C(=O)c1ccc(Cl)cc1**
N=C(O)C(=O)c1ccc(Cl)cc1	61 ± 4	207 ± 4
O=C1NC2(C=CC(Cl)=CC2)C1=O	190 ± 4	381 ± 4
O=C1N[C@H]2C=C(Cl)C=C[C@@H]2C1=O	151 ± 4	407 ± 4


**CC(C)C(=O)C(=O)c1ccccc1**
CC(C)=C1OC2CC=CC=C2C1=O	118 ± 2	417 ± 2


**CC(=O)OC(=O)C(=O)CO**
C=C=O.O=C(O)C(=O)CO	104 ± 2	160 ± 2
CC1(O)OC(=O)/C(=C\O)O1	-20 ± 2	226 ± 2
CC(=O)OC(=O)/C(O)=C\O	-1 ± 2	319 ± 2
C=C(O)OC(=O)C(=O)CO	78 ± 2	324 ± 2
C=O.CC(=O)OC(=O)C=O	101 ± 2	438 ± 2


**N#CCC(=O)C(=O)CCl**
N#C/C=C1/OC1(O)CCl	118 ± 3	203 ± 3
N=C1CC(=O)/C(=C/Cl)O1	1 ± 3	302 ± 3
N#CCC(=O)/C(O)=C\Cl	16 ± 3	303 ± 3
N=C=CC(=O)C(=O)CCl	66 ± 3	334 ± 3


**COc1ccc(C(=O)C(=O)S(C)(=O)=O)cc1**
COc1ccc(C(=O)S(C)(=O)=O)cc1.[C-]#[O+]	-23 ± 5	162 ± 5
C=S1(=O)OC2C=C(OC)C=CC2C(=O)C1=O	307 ± 5	393 ± 5


**O=CC(=O)C(=O)O**
O=CC1(O)OC1=O	106 ± 1	160 ± 1
O=C=CO.O=C=O	26 ± 1	167 ± 1
O=C1OC(O)C1=O	34 ± 1	193 ± 1
O=CC(=O)O.[C-]#[O+]	-22 ± 1	226 ± 1
O=C(O)[C]O.[C-]#[O+]	190 ± 1	240 ± 1
O=CO[C]O.[C-]#[O+]	163 ± 1	262 ± 1
O=C=O.O=CC=O	-47 ± 1	306 ± 1